Isomers by computed energy, kcal/mol (electronic energies, gas phase; best shapes found; machine-learned potential)

| isomer | energy |
|---|---|
| C/N=C(\N)CCN | 0 |
| CN/C(N)=C/CN | 10 ± 1 |
| CN/C(N)=C\CN | 12 ± 1 |

---

| isomer | energy |
|---|---|
| C[C@@H]1CC[SiH2][C@@H]1C | 0 |
| CCC1(C)CC[SiH2]1 | 16 ± 1 |
| C/C=C(/C)CC[SiH3] | 19 ± 1 |

---

| isomer | energy |
|---|---|
| CC1C=C([SiH3])C(=O)CN1 | 0 |
| C/C=C/C([SiH3])C(=O)C=N | 14 ± 1 |
| C[C@@H]1C=C([SiH3])[C@@H](C=N)O1 | 16 ± 1 |
| C/C=C/C=C([O-])/C=[NH+]\[SiH3] | 32 ± 2 |
| C/C=C/C([SiH3])=C1/OC1N | 37 ± 1 |

---

| isomer | energy |
|---|---|
| BC(=N)C=O | 0 |
| BC(=O)C=N | 2 ± 1 |
| [BH2-]=C=[NH+]C=O | 6 ± 1 |
| B[C@@]12N[C@H]1O2 | 51 ± 1 |

---

| isomer | energy |
|---|---|
| CCCC(F)NCl | 0 |
| CCCC(Cl)NF | 22 ± 1 |
| CCC(CCl)NF | 23 ± 1 |

---

| isomer | energy |
|---|---|
| C=CC1(Cl)C=NNC1 | 0 |
| C[C@@H]1[C@@H]2N=NC[C@]12Cl | 8 ± 1 |
| C=C/C(Cl)=C\[N-][NH+]=C | 31 ± 1 |

---

| isomer | energy |
|---|---|
| CCC(=O)C#CC(C)Br | 0 |
| C/C=C(\O)C#CC(C)Br | 7 ± 1 |
| CCC(O)=C=C=C(C)Br | 14 ± 1 |
| CC(Br)C#CC1(O)CC1 | 21 ± 1 |

---

| isomer | energy |
|---|---|
| C=CC=C=C1CNN1/C=C\C | 0 |
| C=CC#CC1(/C=C\C)CNN1 | 3 ± 1 |
| C=CC#C[C@@]12CNN1[C@H]2CC | 5 ± 1 |

---

| isomer | energy |
|---|---|
| CCC1=CP1C(=O)F | 0 |
| O=C(C=C1CC1)PF | 2 ± 1 |
| O=CP(F)C=C1CC1 | 4 ± 1 |
| O=C(F)PC=C1CC1 | 9 ± 1 |
| O/C(F)=P/C=C1CC1 | 27 ± 1 |
| O[C@@]1(F)P[C@H]1C1=CC1 | 47 ± 1 |

---

| isomer | energy |
|---|---|
| C/C(=N\O)C(C)C=O | 0 |
| C/C=C(\C)O/C=N/O | 18 ± 1 |
| C[C@@H]1N(O)[C@@]1(C)C=O | 22 ± 1 |
| C=C1[C@H](C)N(O)[C@H]1O | 27 ± 1 |
| C[C@@H]1N(O)[C@H]2O[C@@]12C | 39 ± 1 |